Calculated relative energies of isomers, kJ/mol (electronic energies, gas phase; best shapes found; from a machine-learned potential)

CCC(=O)/C=C/OC < CC/C(C=O)=C/OC < CC/C=C(\C=O)OC < CC[C@H]1C(=O)[C@@H]1OC < CCC1=C(O)C1OC
0, 28 ± 1, 40 ± 1, 150 ± 1, 197 ± 1

---

C=C1CC(=O)N(O)C1C < C=C(CC=O)/C(C)=N/O < C=C1C=C(O)N(O)C1C < C=CC(=C)C/C(O)=N/O < C=C1C=C([O-])[NH+](O)C1C < C[C@H]1N2O[C@@]1(C)CC2=O
0, 66 ± 3, 70 ± 3, 71 ± 3, 102 ± 3, 105 ± 3

---

N[C@H]1CC=NC[C@@H]1N < N[C@H]1C[C@H]2NC[C@@H]1N2 < C=NCC(N)C(=C)N < C=NCCC(N)C=N
0, 12 ± 2, 74 ± 2, 86 ± 2

---

C=C1[C@H](C)C(=N)[C@H](N)[C@@H]1C < C=C([C@@H](C)C=N)[C@H](C)C=N < C=CC(=C)C(C)/C(N)=C/N
0, 73 ± 3, 79 ± 3